Lowest calculated barriers found (gas phase, electronic energies; relative to separate molecules; products apart, ions in contact; machine-learned potential, ±3 kJ/mol)

reactant: C1=CSCCC1.NC1=CC1(O)Br
product: N=C1[C@@H]([C@@H]2CCCCS2)[C@]1(O)Br
barrier: 173 kJ/mol
reaction energy: -113 kJ/mol


reactant: O[C@@H]1NCC[C@H](Cl)[C@H]1Cl
product: OC1C2C(Cl)CC[NH+]12.[Cl-]
barrier: 168 kJ/mol
reaction energy: 84 kJ/mol

reactant: O[C@@H]1NCC[C@H](Cl)[C@H]1Cl
product: NCC[C@H](Cl)[C@@H](Cl)C=O
barrier: 179 kJ/mol
reaction energy: 50 kJ/mol

reactant: O[C@@H]1NCC[C@H](Cl)[C@H]1Cl
product: Cl[C@H]1C=NCC[C@@H]1Cl.O
barrier: 232 kJ/mol
reaction energy: 50 kJ/mol

reactant: O[C@@H]1NCC[C@H](Cl)[C@H]1Cl
product: Cl.O[C@@H]1NCC=C[C@H]1Cl
barrier: 239 kJ/mol
reaction energy: 77 kJ/mol

reactant: O[C@@H]1NCC[C@H](Cl)[C@H]1Cl
product: ClC1=CNCCC1Cl.O
barrier: 256 kJ/mol
reaction energy: 50 kJ/mol

reactant: O[C@@H]1NCC[C@H](Cl)[C@H]1Cl
product: Cl.OC1NCCC=C1Cl
barrier: 270 kJ/mol
reaction energy: 80 kJ/mol

reactant: O[C@@H]1NCC[C@H](Cl)[C@H]1Cl
product: O=CNCCC(Cl)CCl
barrier: 292 kJ/mol
reaction energy: -20 kJ/mol

reactant: O[C@@H]1NCC[C@H](Cl)[C@H]1Cl
product: C=N[C@@H](O)[C@H](Cl)[C@H](C)Cl
barrier: 468 kJ/mol
reaction energy: 66 kJ/mol